Loss of methylamine, calculated (electronic energies, gas phase; products apart; closed-shell steps only; from a machine-learned potential)

barrier, reaction energy in kcal/mol
- CC1=NOCC1(O)CN → CC1=NOCC1=O.CN: 94 ± 1, +15 ± 1
- CC1=N[C@@H](CN)O[C@@H]1C → CN.Cc1ncoc1C: 72 ± 2, +8 ± 1
- C[C@@H](O)[C@](O)([SiH3])CN → CC(O)C(=O)[SiH3].CN: 95 ± 1, +18 ± 1
- C/N=C(\C)C(C)NC → C=N/C(C)=C\C.CN: 78 ± 1, +19 ± 1
- CNN[C@@H](C)NO[C@H](C)N → CC(=N)NOC(C)N.CN: 65 ± 2, -19 ± 1
- CNC[C@@H](C)[SiH2][C@H](C)S → CN.C[C@@H]1CS[C@@H](C)[SiH2]1: 67 ± 1, +1 ± 1
- C=CCONC → C=CC=O.CN: 64 ± 1, -29 ± 1